Easiest reactions found, calculated (electronic energies, gas phase; from a machine-learned potential)

reaction, reaction energy, barrier (kJ/mol)
CN1CCC12CS2 -> CN1CCC1C=S | 19 ± 2 | 166 ± 2
CN1CCC12CS2 -> CN1CC=C1CS | 38 ± 2 | 178 ± 2
CN1CCC12CS2 -> CN1CCC(=S)C1 | -74 ± 2 | 232 ± 2
CN1CCC12CS2 -> CN1CCCC1=S | -167 ± 2 | 269 ± 9
CN1CCC12CS2 -> C[NH+]1CCC12[CH-]S2 | 242 ± 2 | 289 ± 2
CN1CCC12CS2 -> C=C1CC[N+]1(C)[S-] | 98 ± 2 | 296 ± 9